Calculated reactions, lowest barriers found (gas phase, no zero-point energy; reactants and products apart; closed-shell steps only)

{
 "reactant": "CCCN.O",
 "reactions_kcal_mol": [
  {
   "product": "CCCO.N",
   "barrier": 85.4,
   "reaction_energy": 2.7,
   "error": 0.4
  },
  {
   "product": "C.C=CN.O",
   "barrier": 107.0,
   "reaction_energy": 15.7,
   "error": 0.4,
   "type": "loss of methane"
  },
  {
   "product": "CCO.CN",
   "barrier": 111.0,
   "reaction_energy": 13.1,
   "error": 2.0
  },
  {
   "product": "CC(O)CN.[H][H]",
   "barrier": 114.9,
   "reaction_energy": 18.7,
   "error": 0.4
  }
 ]
}

{
 "reactant": "C=CC=C.NCF",
 "reactions_kcal_mol": [
  {
   "product": "C=CCCNCF",
   "barrier": 55.6,
   "reaction_energy": -13.6,
   "error": 0.5,
   "type": "addition"
  },
  {
   "product": "C/C=C\\CC(N)F",
   "barrier": 56.7,
   "reaction_energy": -25.6,
   "error": 2.1,
   "type": "addition"
  },
  {
   "product": "C=CC(C)NCF",
   "barrier": 62.9,
   "reaction_energy": -14.6,
   "error": 0.5,
   "type": "addition"
  }
 ]
}

{
 "reactant": "C=CC(C)(CF)N(C)OC",
 "reactions_kcal_mol": [
  {
   "product": "C/C=C(\\C)CF.C=NOC",
   "barrier": 47.6,
   "reaction_energy": 6.7,
   "error": 0.8
  },
  {
   "product": "C/C=C(/C)CF.C=NOC",
   "barrier": 53.3,
   "reaction_energy": 7.6,
   "error": 0.7
  },
  {
   "product": "C=CC(C)(CF)N=C.CO",
   "barrier": 58.6,
   "reaction_energy": -16.0,
   "error": 0.7,
   "type": "loss of methanol"
  },
  {
   "product": "C/N=C(/C)CF.C=COC",
   "barrier": 67.1,
   "reaction_energy": -14.6,
   "error": 2.1
  },
  {
   "product": "C=CC(CF)(OC)N(C)C",
   "barrier": 85.0,
   "reaction_energy": -23.0,
   "error": 0.7
  }
 ]
}

{
 "reactant": "C=CN(C)C.NCO",
 "reactions_kcal_mol": [
  {
   "product": "CC(OCN)N(C)C",
   "barrier": 35.3,
   "reaction_energy": -16.1,
   "error": 0.6,
   "type": "addition"
  },
  {
   "product": "CC(NCO)N(C)C",
   "barrier": 44.8,
   "reaction_energy": -17.3,
   "error": 0.6,
   "type": "addition"
  },
  {
   "product": "CN(C)CCNCO",
   "barrier": 63.9,
   "reaction_energy": -10.7,
   "error": 0.6,
   "type": "addition"
  },
  {
   "product": "CN(C)CCOCN",
   "barrier": 67.6,
   "reaction_energy": -9.6,
   "error": 0.6,
   "type": "addition"
  }
 ]
}

{
 "reactant": "CC1=CC2NSC2=N1",
 "reactions_kcal_mol": [
  {
   "product": "CC1=NC(=S)[C@@H]2N[C@H]12",
   "barrier": 31.1,
   "reaction_energy": -19.0,
   "error": 2.1,
   "type": "[1,5] shift of a group"
  },
  {
   "product": "CC1=CC23N[S+]2C3[N-]1",
   "barrier": 32.4,
   "reaction_energy": -4.2,
   "error": 0.6
  },
  {
   "product": "CC1=NC2=C(C1)NS2",
   "barrier": 38.7,
   "reaction_energy": 1.8,
   "error": 0.6,
   "type": "[1,5] hydrogen shift"
  },
  {
   "product": "CC1=N[C@@]23SN2[C@H]3C1",
   "barrier": 55.0,
   "reaction_energy": 9.4,
   "error": 0.6
  }
 ]
}

{
 "reactant": "N=CCN1CNC1=N",
 "reactions_kcal_mol": [
  {
   "product": "C=[N+](CC=N)C(=N)[NH-]",
   "barrier": 45.0,
   "reaction_energy": 22.6,
   "error": 0.6,
   "type": "ring opening"
  },
  {
   "product": "C=[NH+]/C([NH-])=N/CC=N",
   "barrier": 47.2,
   "reaction_energy": 22.2,
   "error": 0.6,
   "type": "ring opening"
  },
  {
   "product": "NC12N=CCN1CN2",
   "barrier": 49.8,
   "reaction_energy": -5.8,
   "error": 0.6
  },
  {
   "product": "NC1CN2CNC2=N1",
   "barrier": 61.8,
   "reaction_energy": 0.5,
   "error": 0.6
  },
  {
   "product": "N=C1N=CCN1CN",
   "barrier": 62.8,
   "reaction_energy": -24.9,
   "error": 0.6
  },
  {
   "product": "N#CN(CN)CC=N",
   "barrier": 78.8,
   "reaction_energy": -6.6,
   "error": 0.6
  }
 ]
}

{
 "reactant": "C=CC=C.NCc1ccccc1",
 "reactions_kcal_mol": [
  {
   "product": "C=C[C@@H]1C[C@H]2C=C[C@@H]1C=C2CN",
   "barrier": 34.9,
   "reaction_energy": 3.4,
   "error": 0.9,
   "type": "[4+2] cycloaddition"
  },
  {
   "product": "C=C[C@@H]1C[C@]2(CN)C=C[C@H]1C=C2",
   "barrier": 35.7,
   "reaction_energy": 4.8,
   "error": 0.9,
   "type": "[4+2] cycloaddition"
  },
  {
   "product": "NC[C@@]12C=CC=C[C@@H]1CC=CC2",
   "barrier": 39.3,
   "reaction_energy": -8.5,
   "error": 0.9,
   "type": "[4+2] cycloaddition"
  },
  {
   "product": "C=C=CCC1C=CC=C(CN)C1",
   "barrier": 62.9,
   "reaction_energy": 22.8,
   "error": 0.8,
   "type": "addition"
  },
  {
   "product": "C=C/C=C\\C1(CN)C=CCC=C1",
   "barrier": 63.1,
   "reaction_energy": 12.8,
   "error": 0.8,
   "type": "addition"
  },
  {
   "product": "C=CC(=C)C1C=CCC=C1CN",
   "barrier": 67.9,
   "reaction_energy": 9.5,
   "error": 0.9,
   "type": "addition"
  },
  {
   "product": "C/C=C/Cc1cccc(CN)c1",
   "barrier": 74.8,
   "reaction_energy": -23.8,
   "error": 0.9,
   "type": "addition"
  }
 ]
}

{
 "reactant": "FP1C2CN21",
 "reactions_kcal_mol": [
  {
   "product": "C=C/N=P/F",
   "barrier": 26.3,
   "reaction_energy": -27.8,
   "error": 0.4
  },
  {
   "product": "C=N/C=P\\F",
   "barrier": 49.4,
   "reaction_energy": -6.0,
   "error": 2.0
  },
  {
   "product": "C=N/C=P/F",
   "barrier": 57.8,
   "reaction_energy": -6.3,
   "error": 0.4
  },
  {
   "product": "FPC1C=N1",
   "barrier": 59.5,
   "reaction_energy": 17.0,
   "error": 0.4
  },
  {
   "product": "FC1CN=P1",
   "barrier": 68.2,
   "reaction_energy": 17.1,
   "error": 0.4
  }
 ]
}